Calculated reaction energies (gas phase, electronic energies; relative to the pair in contact; products in contact; ±0.4 kcal/mol)

C=C[O-:2].COC(=O)C=C=[CH2:1]>>C=C[OH:2].CO/C([O-])=C\C#[CH:1]
broken C1–H3; formed H3–O2
ΔE -3.1 kcal/mol

C=C[O-:2].C=[C:1]=CC(=O)OC>>C=C[O:2][C:1](=C)/C=C(/[O-])OC
formed C1–O2
ΔE -18.0 kcal/mol

C=C=[CH:1]C(=O)OC.C=C[O-:2]>>C=C=[C:1]=C([O-])OC.C=C[OH:2]
broken C1–H3; formed H3–O2
ΔE 2.4 kcal/mol

C=C=[CH:1]C(=O)OC.C=C[O-:2]>>C=[C-][CH:1](C(=O)OC)[O:2]C=C
formed C1–O2
ΔE 24.7 kcal/mol

C=C=CC(=O)[O:1][CH3:2].C=C[O-:3]>>C=C=CC(=O)[O-:1].C=C[O:3][CH3:2]
broken O1–C2; formed C2–O3
ΔE -12.1 kcal/mol